Calculated reaction energies (gas phase, no zero-point energy; reactants and products apart)

# CCO[Si]1(O)CO1

| product | reaction energy (kcal/mol) | kind |
|---|---|---|
| CCO[Si](=O)CO | 21.7 ± 0.5 |  |
| CCO[Si](=O)OC | -7.1 ± 0.5 |  |
| C=C.O[Si]1(O)CO1 | 15.0 ± 0.5 | loss of ethylene |
| [CH]O[SiH](O)OCC | 33.5 ± 0.5 |  |

# C=C=C(F)C(=C)O

| product | reaction energy (kcal/mol) | kind |
|---|---|---|
| C=C1CC(O)=C1F | -7.8 ± 0.5 | ring closure (ring of 4) |
| C#C/C(F)=C(\C)O | -4.3 ± 0.5 | [1,5] hydrogen shift |
| C=C=C(F)C(C)=O | -10.3 ± 0.5 | [1,3] hydrogen shift |
| C=C1OC(C)=C1F | 4.3 ± 0.5 |  |

# CNOC(S)=C=N

| product | reaction energy (kcal/mol) | kind |
|---|---|---|
| C=N.N=CC(=O)S | -48.1 ± 0.5 |  |
| CNC(=N)C(=O)S | -82.0 ± 0.5 | [1,3] shift of a group |
| CNOC([S-])=C=[NH2+] | 3.1 ± 0.5 | [1,4] hydrogen shift |
| CNOC(=S)C#N.[H][H] | 0.0 ± 0.5 | loss of hydrogen |
| C[N-]OC(S)C#[NH+] | 37.1 ± 2.1 | [1,3] hydrogen shift |

# C=C=CN(C)S.OC=C=C(Cl)Cl

| product | reaction energy (kcal/mol) | kind |
|---|---|---|
| C#CC(N(C)S)C(Cl)(Cl)/C=C\O | -36.5 ± 0.8 | addition |
| CN(S)/C=C/CC(Cl)(Cl)C#CO | -32.2 ± 0.8 | addition |